Easiest reactions found, calculated (gas phase, no zero-point energy; reactants and products apart; closed-shell steps only; from a machine-learned potential)

From C[C@@H](N)C[C@H](N)F

| product | barrier (kcal/mol) | reaction energy (kcal/mol) |
|---|---|---|
| CC(N)/C=C/N.F | 44 ± 1 | 19 ± 1 |
| CC(N)CC=N.F | 46 ± 1 | 17 ± 1 |
| C=CCC(N)F.N | 74 ± 1 | 17 ± 1 |
| CC(N)/C=C/F.N | 79 ± 1 | 26 ± 1 |
| CC(N)/C=C\F.N | 81 ± 1 | 26 ± 1 |
| NCCCC(N)F | 116 ± 1 | 3 ± 1 |

---

From CC1(SN)CCCC=C1N

| product | barrier (kcal/mol) | reaction energy (kcal/mol) |
|---|---|---|
| CC1(SN)CCCCC1=N | 68 ± 1 | -2 ± 1 |
| C=CCC/C(N)=C(/C)SN | 88 ± 2 | 22 ± 1 |
| CC(CCCC=C=N)SN | 110 ± 1 | 30 ± 1 |

---

From NC=C=C(F)C(=O)F

| product | barrier (kcal/mol) | reaction energy (kcal/mol) |
|---|---|---|
| F.N=CC#CC(=O)F | 40 ± 1 | 14 ± 1 |
| N=C/C=C(/F)C(=O)F | 45 ± 1 | -16 ± 1 |
| NC#C/C(F)=C(\O)F | 52 ± 1 | 24 ± 1 |
| N=CC1=C(F)C1(O)F | 55 ± 1 | 37 ± 1 |
| Nc1cc(F)c(F)o1 | 62 ± 1 | -7 ± 1 |
| O/C(F)=C(/F)C1=CN1 | 63 ± 1 | 58 ± 1 |

---

From CSC(=N)SC.C[C@@H]1N[C@@]1(N)S

| product | barrier (kcal/mol) | reaction energy (kcal/mol) |
|---|---|---|
| CSC(N)(N[C@@]1(S)N[C@H]1C)SC | 50 ± 1 | -7 ± 1 |

---

From N#CN

| product | barrier (kcal/mol) | reaction energy (kcal/mol) |
|---|---|---|
| N=C=N | 83 ± 1 | 3 ± 1 |

---

From C[C@@]1(CC=N)CC[C@@H](Cl)N1

| product | barrier (kcal/mol) | reaction energy (kcal/mol) |
|---|---|---|
| CC1(CC=N)CCC=N1.Cl | 21 ± 1 | 13 ± 1 |
| C=C1CCC(Cl)N1.C=CN | 61 ± 1 | 22 ± 1 |
| C[C@]12C[C@H]([C@@H](N)C1)[C@@H](Cl)N2 | 89 ± 1 | -6 ± 1 |
| C[C@@]1(/C=C/N)CC[C@@H](Cl)N1 | 91 ± 1 | 2 ± 1 |
| C#N.CC1(C)CCC(Cl)N1 | 103 ± 1 | 7 ± 1 |
| CCC(Cl)/N=C(/C)CC=N | 110 ± 1 | 15 ± 1 |

---

From CC(O)N1OC(Cl)=C1N[SiH2]Cl

| product | barrier (kcal/mol) | reaction energy (kcal/mol) |
|---|---|---|
| CC(O)/N=C(\N[SiH2]Cl)C(=O)Cl | 17 ± 2 | -71 ± 1 |
| CC(O)/N=C(/N[SiH2]Cl)C(=O)Cl | 18 ± 2 | -69 ± 1 |
| CC=O.Cl[SiH2]NC1=NOC1Cl | 36 ± 1 | 2 ± 1 |

---

From C/[O+]=C(/CCl)OC(C)=O

| product | barrier (kcal/mol) | reaction energy (kcal/mol) |
|---|---|---|
| CO/C(=C/Cl)OC(C)=[OH+] | 35 ± 1 | 19 ± 1 |
| C=C(O)O/C(CCl)=[O+]\C | 85 ± 1 | 22 ± 1 |